Calculated reactions, lowest barriers found (electronic energies, gas phase; products apart; machine-learned potential)

**C=CC1(C#N)CC1**

| product | barrier (kcal/mol) | reaction energy (kcal/mol) |
|---|---|---|
| N#CC1=CCCC1 | 47 ± 2 | -27 ± 1 |
| C=C/C(C#N)=C\C | 63 ± 2 | -12 ± 1 |
| C#C.N=C=C1CC1 | 92 ± 1 | +75 ± 1 |
| N=C1C=CC12CC2 | 106 ± 1 | +24 ± 1 |

**CCN(CN)C(=N)F**

| product | barrier (kcal/mol) | reaction energy (kcal/mol) |
|---|---|---|
| CCN(C#N)CN.F | 48 ± 1 | +14 ± 1 |
| C=N.CC/N=C(\N)F | 52 ± 1 | +22 ± 1 |
| C=N.CCNC(=N)F | 62 ± 1 | +19 ± 1 |
| C=C.NC/N=C(/N)F | 63 ± 1 | +23 ± 1 |
| CCNCN.N#CF | 70 ± 1 | +43 ± 1 |
| C=C.N=C(F)NCN | 86 ± 1 | +22 ± 1 |